Calculated relative energies of isomers, kcal/mol (electronic energies, gas phase; best shapes found; ±0.6 kcal/mol)

O=C(Cl)SC(=O)CO  0
OC1(Cl)OCC(=S)O1  4
O=C(Cl)OC(=S)CO  10
O=C(Cl)OC1(S)CO1  23

C=C(C#CC)C=C=C=O  0
CC#CC(C)=C=C=C=O  7
C=C(C#CC)C1=CC1=O  9

C/N=C1\OCCC2=C1C2  0
C=NC#CC1(C)CCO1  2
C=NC#CCC1CCO1  4
CNC#CCC1=CCO1  11
CN=C=C1CC12CCO2  12

CC(F)C1=NCCS1  0
C/C(F)=C1\NCCS1  13
C/C=N\C(=S)C(C)F  15
CC(F)C1=[NH+][CH-]CS1  41
CC(F)=C=NCCS  42